Computed reactions, easiest found (gas phase, no zero-point energy; reactants and products apart; closed-shell steps only)

product, barrier, reaction energy (kcal/mol)

**COc1ccc(C=C=O)cc1.O**
COc1ccc(C=C(O)O)cc1	35.8 ± 0.5	-12.8 ± 0.5  (addition)
COc1ccc(CC(=O)O)cc1	40.5 ± 0.5	-34.7 ± 0.5  (addition)
COC1=CC/C(=C\C(=O)O)C=C1	41.5 ± 0.5	-10.5 ± 0.5  (addition)
COC1=CC=C(C=C=O)C(O)C1	72.0 ± 0.5	15.4 ± 0.5  (addition)
COC1=CCC(O)(C=C=O)C=C1	75.6 ± 0.5	20.9 ± 0.5  (addition)


**C[C@H]1C=C(Cl)N[C@H]1C**
C=CC(C)CC(=N)Cl	69.0 ± 0.6	5.4 ± 0.6
C=CC(C)/C=C(\N)Cl	75.8 ± 0.6	11.9 ± 0.6
C.CC1C=CC(Cl)=N1	77.3 ± 0.6	8.3 ± 0.6  (loss of methane)
C[C@H]1[C@H]2[C@@H](Cl)N2[C@H]1C	79.8 ± 2.1	39.0 ± 0.6


**C=[N+](C)[O-].CC/C=C/N(C)C**
CC[C@H]1ON(C)C[C@@H]1N(C)C	23.2 ± 0.8	-27.4 ± 0.8  ([3+2] cycloaddition)


**BO.O=C=CCC(=O)O**
O=CC(BO)CC(=O)O	11.7 ± 0.6	-35.7 ± 0.6  (addition)
O=C(O)C/C=C/OBO	17.0 ± 0.7	-54.7 ± 0.6  (addition)
BOC(=O)CCC(=O)O	27.6 ± 0.6	-29.6 ± 0.6
BOC(O)(O)CC=C=O	39.8 ± 0.6	3.2 ± 0.6  (addition)


**CN(C)/C=C/CF.P**
CN(C)C(P)CCF	35.3 ± 0.6	-17.8 ± 0.6  (addition)
C=CC(P)N(C)C.F	36.9 ± 0.6	-3.5 ± 0.6
CN(C)CC(P)CF	54.6 ± 0.6	-18.5 ± 0.6  (addition)


**CS.NC(=O)C=C=O**
CSC(=O)/C=C(/N)O	4.8 ± 0.6	-27.2 ± 0.6  (addition)


**CN(C)/C=C/c1ccco1.P**
CN(C)C(P)Cc1ccco1	39.6 ± 0.8	-14.0 ± 0.8  (addition)
CN(C)C/C=C1/OC=CC1P	42.3 ± 2.2	0.1 ± 0.8  (addition)
CN(C)/C=C/C1=CC(P)CO1	44.7 ± 2.2	-7.6 ± 0.8  (addition)
CN(C)/C=C/C1(P)CC=CO1	47.8 ± 2.1	0.6 ± 0.8  (addition)
CN(C)/C=C/[C@H]1C=C[C@H](P)O1	48.0 ± 0.8	2.1 ± 0.8  (addition)
CN(C)/C=C/[C@H]1OC=C[C@@H]1P	52.9 ± 2.1	-1.0 ± 0.8  (addition)


**CN(C)/C=C/CC#N.CS**
CSC(CCC#N)N(C)C	28.5 ± 0.7	-20.3 ± 0.7  (addition)